Calculated reaction path (gas phase, no zero-point energy; machine-learned potential, ±0.7 kcal/mol)

N#Cc1ccc(C(Br)C[O-])cc1 → N#Cc1c[c-]c(C(Br)CO)cc1 ([1,5] hydrogen shift)

Start (Å)
O 2.8 -0.5 -1.1
C 2.1 0.2 -1.9
C 1.3 1.1 -1.0
Br 0.3 2.5 -2.1
C 0.3 0.4 -0.1
C -0.6 1.2 0.7
C -1.6 0.5 1.5
C -1.6 -0.9 1.4
C -2.6 -1.5 2.2
N -3.4 -2.1 2.9
C -0.8 -1.6 0.6
C 0.2 -1.0 -0.1
H 1.4 -0.3 -2.5
H 2.7 0.9 -2.6
H 2.0 1.8 -0.4
H -0.5 2.2 0.7
H -2.2 1.1 2.1
H -0.8 -2.7 0.6
H 0.9 -1.5 -0.7

Saddle point (Å), 11.8 kcal/mol above the start
O -2.7 1.0 0.8
C -2.6 -0.4 1.0
C -1.2 -0.7 1.4
Br -1.2 -2.7 1.8
C -0.1 -0.3 0.5
C 1.1 -0.9 0.4
C 2.1 -0.4 -0.5
C 1.8 0.7 -1.2
C 2.8 1.2 -2.1
N 3.6 1.6 -2.9
C 0.6 1.3 -1.1
C -0.4 0.9 -0.3
H -3.3 -0.8 1.7
H -2.8 -0.9 0.0
H -1.0 -0.3 2.4
H 1.3 -1.8 1.0
H 3.1 -0.9 -0.6
H 0.4 2.2 -1.8
H -1.8 1.2 0.2

Product (Å), 10.6 kcal/mol from the start
O -2.8 1.0 1.0
C -2.6 -0.4 1.0
C -1.2 -0.7 1.4
Br -1.2 -2.7 1.8
C -0.1 -0.3 0.4
C 1.1 -0.9 0.4
C 2.1 -0.5 -0.5
C 1.8 0.7 -1.3
C 2.9 1.1 -2.1
N 3.7 1.5 -2.9
C 0.6 1.3 -1.2
C -0.4 0.9 -0.3
H -3.3 -0.8 1.7
H -2.8 -0.8 0.0
H -1.0 -0.3 2.4
H 1.3 -1.8 1.0
H 3.1 -1.0 -0.5
H 0.4 2.2 -1.8
H -2.0 1.3 0.3

Changing bonds at start, saddle and product (Å; atoms numbered as listed): C12–H19 1.08, 1.44, 1.77; O1–H19 2.17, 1.18, 1.02


COCC(=C=O)CS → C=C(COC)C(=O)S ([1,3] shift of a group)

Start (Å)
C 1.7 1.9 -0.7
O 0.9 1.0 0.1
C 0.4 -0.1 -0.7
C -0.5 -0.9 0.1
C -0.1 -2.1 0.5
O 0.3 -3.2 0.8
C -1.8 -0.4 0.6
S -2.7 -1.4 1.7
H 2.6 1.3 -1.1
H 2.0 2.7 -0.1
H 1.1 2.3 -1.5
H 1.3 -0.7 -1.1
H -0.1 0.3 -1.6
H -1.6 0.6 1.1
H -2.5 -0.2 -0.2
H -1.9 -1.3 2.8

Saddle point (Å), 38.2 kcal/mol above the start
C 1.7 1.6 -1.5
O 1.0 1.1 -0.4
C 0.3 -0.1 -0.7
C -0.5 -0.6 0.5
C -0.4 -1.9 1.0
O 0.2 -2.9 1.0
C -1.5 0.2 1.1
S -2.3 -1.8 1.7
H 2.5 0.9 -1.8
H 2.1 2.6 -1.2
H 1.0 1.8 -2.3
H 1.1 -0.9 -1.0
H -0.3 0.1 -1.5
H -1.4 0.5 2.1
H -2.0 0.9 0.5
H -2.2 -2.1 3.0

Product (Å), -13.5 kcal/mol from the start
C 1.6 1.5 -1.6
O 0.6 1.3 -0.6
C 0.4 -0.1 -0.4
C -0.6 -0.3 0.6
C -0.9 -1.7 0.9
O -0.3 -2.6 0.4
C -1.2 0.8 1.3
S -2.3 -2.0 2.1
H 2.5 1.0 -1.4
H 1.7 2.6 -1.7
H 1.2 1.1 -2.6
H 1.3 -0.6 -0.1
H 0.1 -0.6 -1.3
H -2.0 0.6 2.0
H -1.0 1.8 1.0
H -2.1 -3.3 2.0

Changing bonds at start, saddle and product (Å; atoms numbered as listed): C7–S8 1.81, 2.20, 3.04; C5–S8 2.99, 2.02, 1.79